Calculated start, saddle point and product (gas phase, no zero-point energy; ±0.6 kcal/mol)

C/C=C(/O)CNCO → C/C=C(/O)CN.C=O (loss of formaldehyde)

Start (Å)
C -1.619 -0.897 -2.243
C -1.831 -0.244 -0.914
C -0.904 0.279 -0.107
O -1.314 0.881 1.052
C 0.568 0.348 -0.391
N 1.392 -0.370 0.589
C 1.920 0.414 1.668
O 0.949 0.597 2.690
H -2.142 -0.355 -3.033
H -2.019 -1.912 -2.239
H -0.572 -0.962 -2.526
H -2.854 -0.176 -0.561
H -0.574 0.928 1.677
H 0.762 -0.069 -1.374
H 0.860 1.407 -0.421
H 2.123 -0.894 0.137
H 2.798 -0.093 2.066
H 2.190 1.432 1.372
H 0.683 -0.282 2.977

Saddle point (Å), 38 kcal/mol above the start
C -1.802 -0.929 -2.009
C -1.823 -0.145 -0.735
C -0.783 0.332 -0.041
O -1.003 1.127 1.043
C 0.652 0.167 -0.468
N 1.526 -0.306 0.636
C 1.833 0.694 1.736
O 0.906 0.220 2.636
H -2.169 -0.328 -2.843
H -2.457 -1.796 -1.930
H -0.812 -1.292 -2.277
H -2.797 0.107 -0.334
H -0.415 0.846 1.792
H 0.720 -0.555 -1.276
H 1.042 1.121 -0.826
H 2.334 -0.808 0.285
H 2.877 0.568 2.037
H 1.660 1.711 1.372
H 0.928 -0.701 1.619

Product (Å), 12 kcal/mol from the start
C -2.033 -1.156 -1.994
C -1.943 -0.431 -0.688
C -0.865 0.140 -0.142
O -0.999 0.759 1.065
C 0.503 0.186 -0.751
N 1.473 -0.497 0.121
C 2.181 1.333 2.810
O 1.121 1.876 2.611
H -2.677 -0.625 -2.697
H -2.471 -2.145 -1.851
H -1.066 -1.294 -2.472
H -2.859 -0.349 -0.114
H -0.141 1.046 1.409
H 0.466 -0.225 -1.759
H 0.813 1.230 -0.833
H 2.378 -0.512 -0.333
H 2.850 1.681 3.610
H 2.499 0.480 2.198
H 1.190 -1.464 0.229

Bond lengths, start to saddle to product (Å; atoms in order): N6–C7 1.43, 1.52, 3.33; O8–H19 0.96, 1.37, 4.10; N6–H19 2.49, 1.22, 1.01